Isomers, calculated energies in kcal/mol (electronic energies, gas phase; best shapes found; machine-learned potential, ±0.5 kcal/mol)

C/C=C1/C=CCC(C)O1 < C=CC/C(=C/C)OC=C < C=CC[C@]1(C=C)O[C@H]1C
0.0, 29.2, 31.7

N=CC#CC1CSN=N1 < C=C(C#CC=N)/N=N\S < C=C(C#CC=N)/N=[NH+]\[S-]
0.0, 23.1, 23.4